Calculated reactions, lowest barriers found (gas phase, no zero-point energy; reactants and products apart; closed-shell steps only; from a machine-learned potential)

**OB(O)/C=C(\O)CCCl**
→ O=C(CCCl)CB(O)O: barrier 57.5 ± 0.6 kcal/mol, ΔE -2.1 ± 0.6 kcal/mol  ([1,3] hydrogen shift)
→ C=C/C(O)=C/B(O)O.Cl: barrier 62.3 ± 0.6 kcal/mol, ΔE 16.5 ± 0.6 kcal/mol  (loss of hydrogen chloride)
→ OB(O)C(Cl)C1(O)CC1: barrier 75.0 ± 2.1 kcal/mol, ΔE 17.3 ± 0.6 kcal/mol
→ O.OB(O)C=C=CCCl: barrier 78.9 ± 0.6 kcal/mol, ΔE 34.8 ± 0.6 kcal/mol  (loss of water)
→ CCCl.O=C=CB(O)O: barrier 91.0 ± 0.6 kcal/mol, ΔE 15.5 ± 0.6 kcal/mol

**C/C(O)=C/C(F)(F)F**
→ CC(=O)C=C(F)F.F: barrier 36.1 ± 0.6 kcal/mol, ΔE 20.2 ± 0.6 kcal/mol  (loss of hydrogen fluoride)
→ CC(=O)CC(F)(F)F: barrier 59.1 ± 0.6 kcal/mol, ΔE -7.5 ± 0.6 kcal/mol  ([1,3] hydrogen shift)
→ CC(O)=C=C(F)F.F: barrier 85.5 ± 0.6 kcal/mol, ΔE 47.6 ± 0.6 kcal/mol  (loss of hydrogen fluoride)
→ C=C=CC(F)(F)F.O: barrier 87.9 ± 0.6 kcal/mol, ΔE 34.2 ± 0.6 kcal/mol  (loss of water)

**NC1C=NOCC(=S)O1**
→ N=C/C=N\OCC(=O)S: barrier 27.0 ± 0.6 kcal/mol, ΔE -3.9 ± 0.6 kcal/mol
→ N=C/C=N\OCC(O)=S: barrier 34.4 ± 0.7 kcal/mol, ΔE -2.3 ± 0.7 kcal/mol
→ C=C1O[C@@H](N)[C@H](N=O)S1: barrier 37.4 ± 0.6 kcal/mol, ΔE 4.8 ± 0.6 kcal/mol  ([3,3] sigmatropic shift)
→ S[C@@]12CON=C[C@@H](N1)O2: barrier 51.7 ± 0.7 kcal/mol, ΔE 17.7 ± 0.6 kcal/mol
→ N=CC(N)OC(=S)C=O: barrier 73.2 ± 0.6 kcal/mol, ΔE -33.8 ± 0.7 kcal/mol
→ N=C1OCC(=S)OC1N: barrier 84.2 ± 0.6 kcal/mol, ΔE -43.5 ± 0.6 kcal/mol

**CCB1CO1.O[C@@H]1NC[C@H]1S**
→ CCB(C)O.OC1NCC1=S: barrier 46.4 ± 2.1 kcal/mol, ΔE -29.9 ± 0.8 kcal/mol

**CC/C=C(/O)C(C)CN**
→ CCCC(=O)C(C)CN: barrier 58.9 ± 0.6 kcal/mol, ΔE -11.8 ± 0.6 kcal/mol  ([1,3] hydrogen shift)
→ CCC=C=C(C)CN.O: barrier 78.8 ± 0.6 kcal/mol, ΔE 26.3 ± 0.6 kcal/mol  (loss of water)

**COC(=O)C/C(O)=C/C1CO1**
→ COC(=O)CC(=O)/C=C\CO: barrier 19.5 ± 0.5 kcal/mol, ΔE -16.3 ± 0.4 kcal/mol
→ COC(=O)/C=C(O)/C=C\CO: barrier 52.5 ± 0.5 kcal/mol, ΔE -19.6 ± 0.4 kcal/mol
→ C=C(O)OC.O=C=CC1CO1: barrier 52.6 ± 0.4 kcal/mol, ΔE 47.1 ± 0.4 kcal/mol
→ COC(=O)CC(O)/C=C\C=O: barrier 66.2 ± 2.1 kcal/mol, ΔE -15.8 ± 0.4 kcal/mol
→ COC(=O)C/C(O)=C/C(C)=O: barrier 67.0 ± 2.1 kcal/mol, ΔE -36.9 ± 0.4 kcal/mol
→ COC(=O)CC(=O)CC1CO1: barrier 70.1 ± 0.5 kcal/mol, ΔE -5.1 ± 0.4 kcal/mol  ([1,3] hydrogen shift)

**CCN1CNC(C)C=C1F**
→ C/C=C/C(F)=N/CC.C=N: barrier 39.1 ± 0.7 kcal/mol, ΔE 21.8 ± 0.7 kcal/mol  (retro-[4+2] cycloaddition)
→ C=NC(C)C/C(F)=N/CC: barrier 54.3 ± 0.7 kcal/mol, ΔE 1.5 ± 0.7 kcal/mol
→ C=NC(C)/C=C(/F)NCC: barrier 54.5 ± 0.7 kcal/mol, ΔE 12.5 ± 0.7 kcal/mol
→ CCN1C[NH2+]C(C)[C-]=C1F: barrier 91.6 ± 0.7 kcal/mol, ΔE 74.2 ± 0.7 kcal/mol  (hydrogen shift)

**NCOC(F)S/C(Cl)=C\O**
→ C=N.O/C=C(/Cl)SC(O)F: barrier 38.0 ± 0.7 kcal/mol, ΔE 16.4 ± 0.7 kcal/mol
→ NCOCF.O=CC(=S)Cl: barrier 56.3 ± 2.1 kcal/mol, ΔE 17.8 ± 0.7 kcal/mol